Calculated reactions, lowest barriers found (gas phase, no zero-point energy; products apart; machine-learned potential)

From NC#CS/C(N)=C/CN

| product | barrier (kcal/mol) | reaction energy (kcal/mol) | kind |
|---|---|---|---|
| C=CC(=N)SC#CN.N | 31 ± 1 | 13 ± 1 | loss of ammonia |
| [NH-]/C(=C\CN)[S+]=C=CN | 53 ± 1 | 39 ± 2 | [1,5] hydrogen shift |
| N=C=CCN.NC=C=S | 54 ± 1 | 23 ± 1 |  |

* * *

From C=C(C)/C=C/CF

| product | barrier (kcal/mol) | reaction energy (kcal/mol) | kind |
|---|---|---|---|
| CC1=CC(CF)C1 | 45 ± 1 | 9 ± 1 | ring closure (ring of 4) |
| CC(C)=C/C=C/F | 73 ± 1 | -1 ± 1 | [1,5] hydrogen shift |
| CC(C)=C/C=C\F | 75 ± 1 | -2 ± 1 | [1,5] hydrogen shift |
| C=C/C=C(/C)CF | 80 ± 1 | 1 ± 1 | [1,5] shift of a group |

* * *

From CC1(N)C=CC=C1

| product | barrier (kcal/mol) | reaction energy (kcal/mol) | kind |
|---|---|---|---|
| CC1C=CC=C1N | 41 ± 1 | -6 ± 1 | [1,5] shift of a group |
| CC1=CC=CC1N | 48 ± 1 | -1 ± 1 | [1,5] shift of a group |
| N[C@@]12CC=C[C@@H]1C2 | 70 ± 1 | 8 ± 1 |  |
| CC1([NH3+])[C-]=CC=C1 | 74 ± 1 | 69 ± 1 | [1,3] hydrogen shift |
| C[C@@]12C=CC[C@@H]1N2 | 75 ± 1 | 10 ± 1 |  |